Isomers, calculated energies in eV (electronic energies, gas phase; best shapes found; ±0.03 eV)

isomer,energy
C=C/C(=C\C(C)=S)CC,0.00
C=C1S[C@@]2(CC)CC[C@@H]12,0.22
CCC1=CCC1C(C)=S,0.34
CCC1=CC/C1=C(\C)S,0.38
CC[C@@]12C=C[C@@H]1[C@@H](C)S2,0.41
C=C(S)C1CC=C1CC,0.47
C/C=C1/C=C[C@@H]1[C@H](C)S,0.60
CC[C@@]12C=C[C@@H]1[C@]2(C)S,1.41